Lowest calculated barriers found (gas phase, no zero-point energy; relative to separate molecules; products apart, ions in contact; closed-shell steps only)

# C=C[C@H](CC)[C@@H](S)Cl
- C=CC(C=S)CC.Cl: barrier 186 ± 2 kJ/mol; ΔE = +70 ± 2 kJ/mol
- CC[C@H]1CCS[C@H]1Cl: barrier 250 ± 9 kJ/mol; ΔE = -83 ± 2 kJ/mol


# NCC(=O)NCCCl
- NC/C(O)=N\CCCl: barrier 217 ± 2 kJ/mol; ΔE = +74 ± 2 kJ/mol
- C=CNC(=O)CN.Cl: barrier 263 ± 2 kJ/mol; ΔE = +68 ± 2 kJ/mol
- C=CCl.N=C(O)CN: barrier 269 ± 2 kJ/mol; ΔE = +145 ± 2 kJ/mol
- OC1(NCCCl)CN1: barrier 273 ± 2 kJ/mol; ΔE = +163 ± 2 kJ/mol
- N/C=C(/O)NCCCl: barrier 282 ± 2 kJ/mol; ΔE = +109 ± 2 kJ/mol
- CN.O=C=NCCCl: barrier 378 ± 2 kJ/mol; ΔE = +97 ± 2 kJ/mol
- C=NC(=O)CN.CCl: barrier 463 ± 2 kJ/mol; ΔE = +153 ± 2 kJ/mol


# CC1=CN=NC1.CC=C=C=CCl
- C[C@H]1C(=C=CCl)[C@@]2(C)C=NN1C2: barrier 78 ± 4 kJ/mol; ΔE = -123 ± 4 kJ/mol
- C[C@H]1C(=C=CCl)[C@]2(C)C=NN1C2: barrier 82 ± 4 kJ/mol; ΔE = -123 ± 4 kJ/mol
- C/C=C1/C(=C\Cl)C2(C)C=NN1C2: barrier 89 ± 4 kJ/mol; ΔE = -179 ± 4 kJ/mol
- CC=C=C1[C@H](Cl)[C@@]2(C)C=NN1C2: barrier 100 ± 4 kJ/mol; ΔE = -114 ± 4 kJ/mol
- CC=C=C1[C@H](Cl)[C@]2(C)C=NN1C2: barrier 100 ± 4 kJ/mol; ΔE = -113 ± 4 kJ/mol
- C/C=C(/C=C/Cl)n1cc(C)cn1: barrier 113 ± 4 kJ/mol; ΔE = -287 ± 4 kJ/mol
- C[C@H]1C#C[C@H](Cl)[C@]2(C)CN=N[C@H]12: barrier 137 ± 4 kJ/mol; ΔE = -40 ± 4 kJ/mol


# COCCC(=O)Cl.[CH2-][S+](C)C
- COCCC(=O)C[S+](C)C.[Cl-]: barrier -5 ± 3 kJ/mol; ΔE = -100 ± 3 kJ/mol


# CBC[C@H](C)[C@@H](C)CC
- C=CCC.CBCCC: barrier 490 ± 3 kJ/mol; ΔE = +100 ± 3 kJ/mol
- CBCCC(C)(C)CC: barrier 532 ± 3 kJ/mol; ΔE = -4 ± 3 kJ/mol


# C/C=C1\COP1.NCOC(=O)F
- C/C=C1\COP1OC(F)OCN: barrier 182 ± 4 kJ/mol; ΔE = -68 ± 4 kJ/mol
- CC(C1=[PH]2OC12)C(O)(F)OCN: barrier 207 ± 4 kJ/mol; ΔE = -11 ± 4 kJ/mol
- C=C[C@]1([C@](O)(F)OCN)COP1: barrier 210 ± 4 kJ/mol; ΔE = +29 ± 4 kJ/mol


# NC([SiH3])C(=O)NCc1ccc(Cl)cc1
- NC[SiH3].O=C=NCc1ccc(Cl)cc1: barrier 372 ± 4 kJ/mol; ΔE = +103 ± 4 kJ/mol
- C=NC(=O)C(N)[SiH3].Clc1ccccc1: barrier 387 ± 5 kJ/mol; ΔE = +152 ± 4 kJ/mol
- N=Cc1ccc(Cl)cc1.NC([SiH3])[C]O: barrier 439 ± 4 kJ/mol; ΔE = +344 ± 4 kJ/mol


# CC(C)(Cl)CC#N
- CC(C)=CC#N.Cl: barrier 226 ± 2 kJ/mol; ΔE = +68 ± 2 kJ/mol
- C=C(C)CC#N.Cl: barrier 236 ± 2 kJ/mol; ΔE = +88 ± 2 kJ/mol
- CC(CCl)CC#N: barrier 308 ± 2 kJ/mol; ΔE = +12 ± 2 kJ/mol
- C=C(C)Cl.C=C=N: barrier 319 ± 2 kJ/mol; ΔE = +220 ± 2 kJ/mol
- CC(C)(C#N)CCl: barrier 337 ± 2 kJ/mol; ΔE = +16 ± 2 kJ/mol
- C=C(C)C.N#CCl: barrier 339 ± 9 kJ/mol; ΔE = +167 ± 2 kJ/mol
- CC(C)(Cl)C=C=N: barrier 390 ± 2 kJ/mol; ΔE = +113 ± 2 kJ/mol


# C=N[C@]1(C)B[C@@H](C)SC1=O
- C=C[BH-]1SC1(O)C(C)=[N+]=C: barrier 225 ± 3 kJ/mol; ΔE = +78 ± 3 kJ/mol
- C=CBC(C)(N=C)C(=O)S: barrier 230 ± 3 kJ/mol; ΔE = +61 ± 3 kJ/mol
- C[C@@H]1B[C@@]2(C)N=CO[C@H]2S1: barrier 371 ± 3 kJ/mol; ΔE = -29 ± 3 kJ/mol


# NC(CF)C(=O)NC[SiH3]
- N[C@H](CF)[C@@H]1NC[SiH2]O1: barrier 218 ± 3 kJ/mol; ΔE = -64 ± 3 kJ/mol
- N/C(CF)=C(/O)NC[SiH3]: barrier 279 ± 3 kJ/mol; ΔE = +117 ± 3 kJ/mol
- C=[SiH2].N=C(O)C(N)CF: barrier 328 ± 3 kJ/mol; ΔE = +201 ± 3 kJ/mol
- NCCF.O=C=NC[SiH3]: barrier 389 ± 3 kJ/mol; ΔE = +92 ± 3 kJ/mol


# O=C([SiH3])COC(=O)F
- O=C1COC(F)O[SiH2]1: barrier 189 ± 2 kJ/mol; ΔE = -100 ± 2 kJ/mol
- OC1(F)OC=C([SiH3])O1: barrier 214 ± 2 kJ/mol; ΔE = +18 ± 2 kJ/mol
- O=C(O)F.O=C=C[SiH3]: barrier 233 ± 2 kJ/mol; ΔE = -10 ± 2 kJ/mol
- O=COCC(=O)[SiH2]F: barrier 254 ± 2 kJ/mol; ΔE = -164 ± 2 kJ/mol
- O=C(F)OCC(O)=[SiH2]: barrier 256 ± 2 kJ/mol; ΔE = +94 ± 2 kJ/mol
- O=C(F)O/C=C(/O)[SiH3]: barrier 277 ± 2 kJ/mol; ΔE = +29 ± 2 kJ/mol
- F[C@H]1OC[C@@]2(O[SiH2]2)O1: barrier 290 ± 2 kJ/mol; ΔE = +19 ± 2 kJ/mol


# NC(CC(=O)O)C(=O)NCS
- N[C@H]1CC(=O)O[C@@]1(O)NCS: barrier 182 ± 3 kJ/mol; ΔE = +66 ± 3 kJ/mol
- C=S.NC(=O)C(N)CC(=O)O: barrier 202 ± 3 kJ/mol; ΔE = +93 ± 3 kJ/mol
- N[C@H]1C=C(O)O[C@]1(O)NCS: barrier 216 ± 3 kJ/mol; ΔE = +160 ± 3 kJ/mol
- NC(CC(=O)O)/C(O)=N\CS: barrier 234 ± 3 kJ/mol; ΔE = +79 ± 3 kJ/mol
- NCCC(=O)O.O=C=NCS: barrier 409 ± 3 kJ/mol; ΔE = +100 ± 3 kJ/mol